Calculated relative energies of isomers, kJ/mol (gas phase, no zero-point energy; best shapes found; from a machine-learned potential, ±8 kJ/mol)

CC(C)=NS < CC(C)=[NH+][S-] < C/C=[N+](\C)[S-] < CC(C)N=S
0, 14, 67, 84